Reactions found by calculation (gas phase, no zero-point energy; products apart, ions in contact; closed-shell steps only; machine-learned potential)

reactant: CC(OO)[C:2](=C=C[CH3:1])[Br:3]
product: CC(OO)[C:2]#CC=[CH2:1].[BrH:3]
bonds: broken C1–H4, C2–Br3; formed Br3–H4
barrier: 50.0 ± 0.6 kcal/mol
reaction energy: +20.6 ± 0.7 kcal/mol

reactant: CC=C=C(Br)C(C)[O:1][OH:2]
product: CC=C=C(Br)C(C)[OH+:1][O-:2]
bonds: broken O2–H3; formed O1–H3
barrier: 54.9 ± 0.6 kcal/mol
reaction energy: +42.3 ± 0.6 kcal/mol


reactant: Cc1ccc(/[C:1]([CH3:2])=[N:3]/[OH2+:4])cc1
product: Cc1ccc([C:1]#[N+:3][CH3:2])cc1.[OH2:4]
bonds: broken C1–C2, N3–O4; formed C2–N3
barrier: 15.0 ± 2.2 kcal/mol
reaction energy: -52.2 ± 0.8 kcal/mol

reactant: C/C(c1ccc(C)cc1)=[N:1]\[OH2+:2]
product: C/C(c1ccc(C)cc1)=[NH+:1]\[OH:2]
bonds: broken O2–H3; formed N1–H3
barrier: 28.0 ± 0.8 kcal/mol
reaction energy: -30.2 ± 0.8 kcal/mol

reactant: Cc1ccc(/[C:1](=N/[OH2+:3])[CH3:2])cc1
product: Cc1ccc([C:1]#[N+][OH:3])cc1.[CH4:2]
bonds: broken C1–C2, O3–H4; formed C2–H4
barrier: 51.0 ± 0.8 kcal/mol
reaction energy: +14.4 ± 0.8 kcal/mol


reactant: CCC[P:2](C#[CH:1])[CH2:3]/C=[C:4](/N)F
product: CCC[P:2]=C=[CH:1][C:4](N)(F)C=[CH2:3]
bonds: broken P2–C3; formed C1–C4
barrier: 31.4 ± 0.8 kcal/mol
reaction energy: +0.2 ± 0.8 kcal/mol

reactant: C#CP(C/C=[C:1](/[NH2:2])[F:3])CCC
product: C#CP(CC=[C:1]=[NH:2])CCC.[FH:3]
bonds: broken C1–F3, N2–H4; formed F3–H4
barrier: 56.5 ± 0.8 kcal/mol
reaction energy: +20.0 ± 0.8 kcal/mol

reactant: C#CP(CCC)C/[CH:1]=C(\F)[NH2:2]
product: C#CP(CCC)C[CH2:1]C(F)=[NH:2]
bonds: broken N2–H3; formed C1–H3
barrier: 64.3 ± 0.8 kcal/mol
reaction energy: -8.5 ± 0.8 kcal/mol

reactant: N/C(F)=C/CP(C#[CH:1])CC[CH3:2]
product: N/C(F)=C/CP1#C[CH2:1][CH2:2]CC1
bonds: broken C2–H3; formed C1–C2, C1–H3
barrier: 77.5 ± 0.8 kcal/mol
reaction energy: +27.9 ± 0.8 kcal/mol